Computed activation energies (gas phase, electronic energies; closed-shell steps only; ±3 kJ/mol)

reaction, barrier (kJ/mol)
CONC(C)C#CC(C)=N>>CC(=N)C#CC(C)=N.CO  246
CONC(C)C#CC(C)=N>>C.CONC(C)=C=C=C=N  425